Isomers by computed energy, kcal/mol (gas phase, no zero-point energy; best shapes found; from a machine-learned potential, ±0.7 kcal/mol)

isomer,energy
CCC#CC#CC(C)(N)C=O,0
CCC#C/C=C1/NC1(C)C=O,6
CC(N)(C=O)C=C=C=C1CC1,17

---

isomer,energy
CC#CC/N=C\CF,0
C/C=C1\CN1/C=C/F,11
C=C=C1CN1CCF,23